Computed reactions, easiest found (electronic energies, gas phase; products apart; ±0.8 kcal/mol)

From COCCC(Cl)c1ccco1

| product | barrier (kcal/mol) | reaction energy (kcal/mol) |
|---|---|---|
| COCC/C=C1/C=CC(Cl)O1 | 46.0 | 11.4 |
| C=CC(Cl)c1ccco1.CO | 72.9 | 19.6 |
| COC[C@H]1[C@@H](Cl)[C@]12C=CCO2 | 85.2 | 34.3 |
| COCC/C(Cl)=C1/C=CCO1 | 87.7 | 14.8 |
| COCCC(Cl)C=C=CC=O | 90.3 | 31.0 |

From CCC(Cl)c1ccc(C(F)(F)F)cc1

| product | barrier (kcal/mol) | reaction energy (kcal/mol) |
|---|---|---|
| C/C=C/c1ccc(C(F)(F)F)cc1.Cl | 53.7 | 15.4 |